Isomers, calculated energies in kJ/mol (electronic energies, gas phase; best shapes found; ±3 kJ/mol)

C=C(C)CC(=O)NCC < C=C(C)C/C(O)=N/CC < C=C(C)/C=C(\O)NCC < CCNC1(O)C=C(C)C1
0, 72, 95, 146

---

C=C1CCCC1CF < C=CC(=C)C(C)CF < CC(CF)C1=CCC1
0, 59, 93

---

C/N=C(\S)NOCC#N < CN/N=C1/CONC1=S < CN/N=C1/CON=C1S < C/N=N/C1CONC1=S < C/N=N/C1=C(S)NOC1 < CN1N=C2CONC21S < CN1N=C2CO[NH2+]C21[S-]
0, 25, 42, 51, 88, 206, 266

---

CCC(O)N(S)C(=N)O < CCC(O)N(O)C(N)=S < CCC(O)N(O)C(=N)S
0, 79, 154

---

ClC1(CBr)CCCCO1 < O=C(CBr)CCCCCl < C=CCCC(O)(Cl)CBr < OCCC/C=C(\Cl)CBr
0, 17, 58, 78

---

O=CC=[B-](O)O < OC=C=[B-](O)O < O/[C-]=C\B(O)O
0, 195, 205

---

C=N/C(C)=C(F)\C=C\P < CN/C(C)=C(/F)C#CP < C/N=C(/C)C(F)=C=CP
0, 48, 68

---

O=CSCC1=CC(=O)C(=O)N1 < O=C=C1O[C@H]2ON3[C@@H]1[C@H]3CS2 < O=C=C1C=C2CSC(ON2)O1 < OC1=C2O[C@H]3ON=C(CS3)[C@@H]12
0, 423, 474, 634

---

CN1C[BH-](C#[O+])C1=O < CN1CBC(=O)C1=O < C=[N+]1CBC(O)=C1[O-] < CN1CBOC1=C=O < COC1=NCBC1=O < CN1CB=C(O)C1=O
0, 31, 43, 46, 104, 195

---

C=NC(C)(N)C#CCl < C=NNC(C)=C=CCl < CN1NC1(C)C#CCl
0, 33, 119